Lowest calculated barriers found (gas phase, electronic energies; reactants and products apart; closed-shell steps only)

# C=CC(=C)C.N#CCC1=CC(=O)OC1=O

| product | reaction energy (kJ/mol) | barrier (kJ/mol) |
|---|---|---|
| CC1=CCN=C(CC2=CC(=O)OC2=O)C1 | -111 ± 4 | 122 ± 4 |

# C[C@@H]1CCC[C@@H]2NC[C@H]12

| product | reaction energy (kJ/mol) | barrier (kJ/mol) |
|---|---|---|
| C=CC(C)CCCC=N | +31 ± 3 | 301 ± 9 |
| C[C@@H]1CCC[C@@H]2[NH2+]C[C-]12 | +287 ± 3 | 375 ± 3 |
| CCC[C@@H](C)[C@@H]1C=NC1 | +65 ± 3 | 461 ± 3 |

# C#N.CC1=CC(=O)OC1=O

| product | reaction energy (kJ/mol) | barrier (kJ/mol) |
|---|---|---|
| C=C1C(=O)OC(=O)C1C=N | -11 ± 3 | 156 ± 3 |
| C=NC1C(=C)C(=O)OC1=O | +29 ± 3 | 193 ± 3 |
| [C-]#[N+]C1(O)OC(=O)C=C1C | +62 ± 3 | 233 ± 3 |
| CC1=C=C(OC=N)OC1=O | +264 ± 3 | 275 ± 3 |
| CC12C=C(OC=N1)OC2=O | +269 ± 3 | 297 ± 3 |
| CC1=C2OC=NC1C(=O)O2 | +273 ± 3 | 305 ± 3 |

# CS.O=C1C=C(OC(F)(F)F)C(=O)O1

| product | reaction energy (kJ/mol) | barrier (kJ/mol) |
|---|---|---|
| CSC(=O)/C(=C\C(=O)O)OC(F)(F)F | -35 ± 4 | 166 ± 4 |
| CSC1(OC(F)(F)F)CC(=O)OC1=O | -88 ± 4 | 194 ± 4 |
| CS[C@@H]1C(=O)OC(=O)[C@H]1OC(F)(F)F | -74 ± 4 | 195 ± 4 |

# C=NCP(C)C(=C)O

| product | reaction energy (kJ/mol) | barrier (kJ/mol) |
|---|---|---|
| C=NCC/C(O)=P\C | +2 ± 2 | 98 ± 2 |
| C=C1OCNCP1C | -34 ± 2 | 158 ± 2 |
| C=NC.C=PC(=C)O | +118 ± 2 | 187 ± 2 |
| CP1C=NCC1(C)O | -83 ± 2 | 276 ± 3 |
| CP1CNCC=C1O | -63 ± 2 | 323 ± 3 |

# C#CCC1=CC(=O)OC1=O.C=[N+](C)[O-]

| product | reaction energy (kJ/mol) | barrier (kJ/mol) |
|---|---|---|
| C#CC[C@@]12ON(C)C[C@@H]1C(=O)OC2=O | -108 ± 4 | 38 ± 4 |